[3,3] sigmatropic shift, calculated barrier and reaction energy (electronic energies, gas phase; closed-shell steps only; ±3 kJ/mol)

(barrier, reaction energy; kJ/mol)
C=C[C@H](O)[C@@H](CC)C(C)=S | CC/C=C(\C)SC/C=C\O | 125 | -4
O=C=NOC1=CCCC1S | N#CO[C@H]1CC[C@H](S)C1=O | 70 | -140
C=CN(C)C(C)C(=O)O | C/C=C(\O)OC/C=N/C | 238 | 110
O=C=NCO/N=C/CO | C=NC(=O)C(CO)N=O | 205 | 110
C=C(C)C(C)(C=C=O)N=N | C#COC/C(C)=C(\C)N=N | 269 | 157
C=CO[C@H](C=C)[C@@H](O)CCC | CCCC(O)/C=C\CCC=O | 144 | -66
BC1(OC=C)C(C)=C1CC | BC1=C(C)C1(CC)CC=O | 129 | -66
BC1(OC=C)C(C)=C1CC | BC1=C(CC)C1(C)CC=O | 129 | -67
C=NC(O)CN=C=S | C=NC(=S)C/N=C/O | 170 | 35
C=NCC1=COCC1=O | C=NCOC1=C=COC1 | 310 | 268
CN=C=C1OC=C=CS1 | C#CC1SC(=O)/C1=N\C | 95 | -198
C=C1CN1/C(C(=O)O)=C(/N)O | NC(O)=C=C(O)OCC1=NC1 | 340 | 214